Partners for Nc1ccc(C2CO2)cc1: lowest computed barriers found (gas phase, electronic energies; relative to the pair in contact; products in contact; from a machine-learned potential, ±0.8 kcal/mol)

| partner | products | barrier (kcal/mol) | reaction energy (kcal/mol) |
|---|---|---|---|
| ammonium | N.[NH2+]=C1C=CC(=CCO)C=C1 | 6.9 | -5.0 |
| methaniminium | C=N.[NH2+]=C1C=CC(=CCO)C=C1 | 7.6 | -3.5 |
| methoxide | COCC([O-])c1ccc(N)cc1 | 10.7 | -23.6 |
| methanethiolate | CSCC([O-])c1ccc(N)cc1 | 11.2 | -16.1 |
| fluoride | Nc1ccc(C([O-])CF)cc1 | 13.1 | -6.4 |
| borohydride | B.CC([O-])c1ccc(N)cc1 | 19.8 | 2.7 |
| nitrite | Nc1ccc(C(C[O-])ON=O)cc1 | 21.3 | 9.6 |
| chloride | Nc1ccc(C(Cl)C[O-])cc1 | 23.9 | 19.3 |